Loss of hydrogen bromide, calculated reaction energy and barrier (electronic energies, gas phase; products apart; closed-shell steps only; from a machine-learned potential, ±0.6 kcal/mol)

reaction energy, barrier in kcal/mol
Br[SiH2]OC1CCSCC1>>Br.C1C[C@H]2C[C@H]([SiH2]O2)S1  36.8  65.6
C[C@H](F)C[C@H](C)Br>>Br.C/C=C/C(C)F  23.0  53.6
C[C@H](F)C[C@H](C)Br>>Br.C=CCC(C)F  24.2  55.0
C=NC(F)(Br)CC>>Br.C=N/C(F)=C/C  17.8  50.4
CC(=O)C(S)(Br)CP>>Br.CC(=O)C(=S)CP  12.6  37.5
C=C[C@](O)(Cl)[C@H](C)Br>>Br.C=CC(O)(Cl)C=C  24.8  55.4
C=C(N)C(=O)C(N)Br>>Br.C=C(N)C(=O)C=N  20.8  26.7
C/C=C\C1(Br)CC=NC1>>Br.C=C/C=C1\CC=NC1  15.4  35.9
CCC(N)OCCBr>>Br.C=COC(N)CC  16.5  59.8
C/N=C(/O)NBr>>Br.C=NC(=N)O  -7.2  34.7